Addition, calculated reaction energy (gas phase, electronic energies; relative to separate molecules; closed-shell steps only; from a machine-learned potential, ±0.8 kcal/mol)

(reaction energy; kcal/mol)
N=CC1(S)CC1.NN1C/C1=C/O | N[C@H]([C@@H](O)C1=CN1N)C1(S)CC1 | +1.3
CN(C)C.O=S=O | CN(C)CS(=O)O | +1.6
CP(C)C=C=O.OC(S)C#CS | CP(C)CC(=O)C(=C=S)C(O)S | -45.7
C=CCSCO.FC1=CPC1 | OCSCCCC1PC=C1F | -23.7
O=C(Br)N1OS1.SNC1=CCC1 | OC(Br)(N1OS1)N(S)C1=CCC1 | -9.6
C=CC(S)CO.CN1CPC1 | CN1CP(CCC(S)CO)C1 | -26.9